Computed reactions and their energies (gas phase, no zero-point energy; products apart)

reaction, reaction energy (kcal/mol)
CC/C(=C/N)C(O)S -> CC[C@H](C=[NH2+])[C@@H](O)[S-] | +30 ± 1
CC/C(=C/N)C(O)S -> CC[C@H](C=N)[C@H](O)S | -1 ± 1
CC/C(=C/N)C(O)S -> CC/C(C=S)=C/N.O | 0 ± 1
C/C=C(/O)C(N)C#CN -> CC[C@]1(O)C(=C=N)[C@H]1N | +3 ± 1
C/C=C(/O)C(N)C#CN -> CC[C@]1(O)C(=C=N)[C@@H]1N | +7 ± 1
C/C=C(/O)C(N)C#CN -> CC=C=O.NC=C=CN | +14 ± 1
C/C=C(/O)C(N)C#CN -> C/C=C(/O)C=C=C=N.N | +10 ± 1
C/C=C(/O)C(N)C#CN -> CCC(=O)C(N)C#CN | -11 ± 1
CNC(C)(CCN)C(=O)Cl -> CN[C@]1(C)CCN[C@@]1(O)Cl | -1 ± 1
C=N/N=C1\C=NC(N)=CC1 -> C=N/N=C1/C=CC(N)=NC1 | -10 ± 1
C=N/N=C1\C=NC(N)=CC1 -> C=N/N=C1\C=[NH+]C([NH-])=CC1 | +35 ± 2
C=N/N=C1\C=NC(N)=CC1 -> C=N/N=C1\C=NC(=N)CC1 | -4 ± 1
C=N/N=C1\C=NC(N)=CC1 -> C=N/N=C1/C=C[C@]2(N)N[C@H]12 | +17 ± 1